Loss of ethylene, calculated barrier and reaction energy (electronic energies, gas phase; products apart; closed-shell steps only; from a machine-learned potential, ±0.02 eV)

(barrier, reaction energy; eV)
CCSC(=O)CC#N → C=C.N#CCC(O)=S: 2.37, 1.33
CCC(=C=C(N)N)OC → C=C.COC#CC(N)N: 3.14, 2.09
CCSC(=O)CC#N → C=C.N#CCC(=O)S: 3.16, 1.23
O=C(O)CCSC(=O)CCl → C=C.O=C(O)OC(=S)CCl: 3.40, 1.79
CN[SiH](F)CCO → C=C.CN[SiH](O)F: 1.42, -0.59
CCCC(=O)SCCl → C=C.C=C(O)SCCl: 2.92, 1.97
C=C(OCC)C(C)(N)S → C=C.CC(=O)C(C)(N)S: 2.27, 0.31
C=C(N)CSCC → C=C.CC1(N)CS1: 2.87, 1.06
C=CSC=C(C)C → C=C.C=C(C)C=S: 2.39, 0.92
C=CC=C=NCC → C=C.C=CCC#N: 1.75, 0.00
CCSC(=O)CSC → C=C.CSCC(O)=S: 2.44, 1.33
C=C=C(OCC)C(=S)OCO → C=C.C=CC(=O)C(=S)OCO: 2.17, 0.00